Computed reactions and their energies (gas phase, electronic energies; products apart; from a machine-learned potential, ±0.6 kcal/mol)

reaction, reaction energy (kcal/mol)
CC(=S)CC(N)(O)CN >> C[C@]1([S-])C[C@@](N)(O)C[NH2+]1  5.8
CC(=S)CC(N)(O)CN >> C=C(C)S.N=C(O)CN  15.6
CC(=S)CC(N)(O)CN >> CC(=S)CC(=O)CN.N  11.3
CC(=S)CC(N)(O)CN >> CC(=S)/C=C(/N)CN.O  8.8
CC(=S)CC(N)(O)CN >> CC(=S)CC(=N)CN.O  14.6
CC(=S)CC(N)(O)CN >> C=C(S)CC(N)(O)CN  5.8
CC(=S)CC(N)(O)CN >> C[C@H]1C[C@](N)(O)CNS1  -5.4